Calculated relative energies of isomers, kcal/mol (gas phase, electronic energies; best shapes found; ±0.5 kcal/mol)

| isomer | energy |
|---|---|
| CC(C)C(N)C=O | 0 |
| CC(C)/C(N)=C/O | 4 |
| CC(C)C(N)[C]O | 48 |
| CC(C)=C([NH3+])[CH-]O | 72 |

---

| isomer | energy |
|---|---|
| FCC1=CCCC1 | 0 |
| C=C(F)C(=C)CC | 11 |
| C=CC1(CF)CC1 | 23 |
| C=C=C(CC)CF | 28 |

---

| isomer | energy |
|---|---|
| C=c1oc(=O)c(C)c(C)c1=C | 0 |
| C=C=C1CC(C)=C(C)C(=O)O1 | 20 |
| C=C1C(=O)CC1(C)C(C)=C=O | 31 |
| C=CC(C)(C=C=O)C(C)=C=O | 36 |
| C=C=C(O)CC(=C)C(C)=C=O | 51 |

---

| isomer | energy |
|---|---|
| O=C1CC2CC=NN12 | 0 |
| O=C=CC1CCN=N1 | 9 |
| O=C[C@@H]1[C@@H]2CC=NN12 | 23 |
| [O-]C#CC1CCN=[NH+]1 | 53 |